Calculated relative energies of isomers, kcal/mol (gas phase, no zero-point energy; best shapes found; ±0.6 kcal/mol)

CS/C(=C\CN)B(C)O  0.0
CS[C@H](B(C)O)[C@@H]1CN1  12.3
CSC1(CCN)OB1C  27.7
CS/C(=[C-]\C[NH3+])B(C)O  63.6

CC(C)Oc1ccn(Cl)n1  0.0
CC(C)OC1(Cl)C=CN=N1  0.8
CC(C)Oc1ccnn1Cl  2.7
CC(C)O/C(C=C=N)=N\Cl  12.4

C/C=C1/OC(NC)P1C  0.0
CC#CP(C)C(O)NC  5.6
CNC(O)P=C=C(C)C  9.0

PC1CCCC[SiH2]1  0.0
[SiH3]C1CCCCP1  1.9
[SiH3][C@H]1CCC[C@H]1P  13.7
CCCC([SiH3])C=P  24.9
[SiH3]CCCCC=P  26.4